Computed reactions, easiest found (electronic energies, gas phase; reactants and products apart; machine-learned potential)

**C#CCC1=CC(N)(CC)O1**

| product | barrier (kJ/mol) | reaction energy (kJ/mol) |
|---|---|---|
| C#CCC(=O)/C=C(/N)CC | 30 ± 3 | -113 ± 3 |


**CCCC(CC(C)=O)C(C)=O**

| product | barrier (kJ/mol) | reaction energy (kJ/mol) |
|---|---|---|
| CCCC1=C(C)OC(C)(O)C1 | 187 ± 2 | 22 ± 2 |
| C=C1O[C@@](C)(O)C[C@@H]1CCC | 202 ± 2 | 30 ± 2 |
| CCCC(/C=C(/C)O)C(C)=O | 305 ± 2 | 34 ± 2 |
| C.CCCC(C=C=O)C(C)=O | 382 ± 2 | 121 ± 2 |


**CCC(C)(Br)N=S**

| product | barrier (kJ/mol) | reaction energy (kJ/mol) |
|---|---|---|
| CC/C(C)=N/SBr | 128 ± 9 | -90 ± 9 |
| C/C(Br)=N\S.C=C | 171 ± 9 | 47 ± 9 |
| CC/C(Br)=[N+](/C)[S-] | 235 ± 9 | -20 ± 9 |


**CP([C@H](Cl)CN)[C@@H](F)NCS**

| product | barrier (kJ/mol) | reaction energy (kJ/mol) |
|---|---|---|
| CP(/C=N/CS)C(Cl)CN.F | 152 ± 3 | 61 ± 3 |
| C[C@H](NCS)P(F)[C@H](Cl)CN | 171 ± 3 | -61 ± 3 |
| CP(/C=C/N)C(F)NCS.Cl | 223 ± 3 | 42 ± 3 |
| CP(Cl)(=CCN)C(F)NCS | 232 ± 3 | 49 ± 3 |
| C=N[C@H](F)P(C)[C@H](Cl)CN.S | 236 ± 3 | 83 ± 3 |


**C=CC#CC#N.CC(=S)C1CO1**

| product | barrier (kJ/mol) | reaction energy (kJ/mol) |
|---|---|---|
| C[C@@]1([C@H]2CO2)CC=C=C(C#N)S1 | 84 ± 4 | -72 ± 4 |
| C=C/C(=C\C#N)S/C(C)=C1\CO1 | 133 ± 4 | -117 ± 4 |
| CC(=S)[C@@H]1CO[C@@H](C#CC#N)C1 | 245 ± 9 | -172 ± 4 |


**CCON=C=C(P)COC**

| product | barrier (kJ/mol) | reaction energy (kJ/mol) |
|---|---|---|
| CC=O.COCC(P)C#N | 92 ± 3 | -210 ± 3 |
| C=C.COC/C(P)=C/N=O | 251 ± 3 | 78 ± 3 |
| C=C.COCC(P)=C=NO | 302 ± 3 | 87 ± 3 |